Loss of fluoromethane: 6 computed examples (electronic energies, gas phase; products apart; closed-shell steps only; machine-learned potential, ±0.6 kcal/mol)

reaction energy, barrier in kcal/mol
C[O+](CF)[B-](F)(F)F → CF.FCOB(F)F: 18.5, 64.2
C[O+](CF)[B-](F)(F)F → C=[O+][B-](F)(F)F.CF: 19.3, 65.1
COC(F)(C=N)CC=O → CF.N=CC(=O)CC=O: 10.2, 77.1
COC(C)(F)CN=O → CC(=O)CN=O.CF: 13.1, 80.3
C[N+](C)(CBr)[B-](F)(F)F → CF.CN(CBr)B(F)F: 40.0, 83.7
CC(N)(C#CN)CF → CC(=N)C#CN.CF: 16.1, 104.6